Easiest reactions found, calculated (gas phase, no zero-point energy; reactants and products apart; closed-shell steps only; machine-learned potential)

Reactions of CNC(C)(S)C(C)=S
→ C[NH2+]C(C)([S-])C(C)=S: barrier 29.0 ± 0.6 kcal/mol; reaction energy 7.5 ± 0.6 kcal/mol
→ CN[C@@]1(C)S[C@]1(C)S: barrier 33.2 ± 0.6 kcal/mol; reaction energy 0.3 ± 0.6 kcal/mol
→ C/N=C(/C)C(C)=S.S: barrier 43.9 ± 0.6 kcal/mol; reaction energy 13.6 ± 0.6 kcal/mol
→ C/C(S)=C(\C)S.C=N: barrier 46.6 ± 0.6 kcal/mol; reaction energy 17.9 ± 0.6 kcal/mol
→ C=C(S)C(C)(S)NC: barrier 59.8 ± 0.6 kcal/mol; reaction energy 4.4 ± 0.6 kcal/mol

* * *

Reactions of CN(C)/C=C/S(C)(=O)=O.c1c[nH]cn1
→ CN(C)CC=S(C)(=O)Oc1c[nH]cn1: barrier 101.0 ± 1.1 kcal/mol; reaction energy 36.8 ± 1.0 kcal/mol

* * *

Reactions of C=N[C@@H]1CC[Si@@]1(C)NN
→ C=[Si](CC/C=N/C)NN: barrier 57.4 ± 0.6 kcal/mol; reaction energy 25.4 ± 0.6 kcal/mol
→ C=NCCC/[Si](C)=N/N: barrier 75.8 ± 0.6 kcal/mol; reaction energy 26.2 ± 0.6 kcal/mol
→ C=N[C@@H]1CC[Si@@H]1C.N=N: barrier 87.2 ± 0.7 kcal/mol; reaction energy 43.1 ± 0.6 kcal/mol
→ C=N/C(CC)=[Si](/C)NN: barrier 87.8 ± 0.7 kcal/mol; reaction energy 22.9 ± 0.6 kcal/mol

* * *

Reactions of CO/C=C/N(C)C.Cl
→ COCC(Cl)N(C)C: barrier 6.3 ± 0.6 kcal/mol; reaction energy -20.1 ± 0.6 kcal/mol
→ COC(Cl)CN(C)C: barrier 23.3 ± 0.6 kcal/mol; reaction energy -17.9 ± 0.6 kcal/mol

* * *

Reactions of COC=C=O.Cl
→ COCC(=O)Cl: barrier 14.7 ± 0.4 kcal/mol; reaction energy -38.1 ± 0.4 kcal/mol
→ COC(Cl)C=O: barrier 29.1 ± 0.4 kcal/mol; reaction energy -29.2 ± 0.4 kcal/mol
→ CO/C=C(/O)Cl: barrier 35.7 ± 0.4 kcal/mol; reaction energy -18.0 ± 0.4 kcal/mol
→ CO/C=C(\O)Cl: barrier 36.3 ± 0.4 kcal/mol; reaction energy -20.0 ± 0.4 kcal/mol

* * *

Reactions of CCSOC.OC(Br)N=S
→ COSCC[NH+]([S-])C(O)Br: barrier 32.2 ± 2.1 kcal/mol; reaction energy -21.3 ± 2.1 kcal/mol

* * *

Reactions of CN(C)/C=C/N.NN
→ CN(C)C([CH-][NH3+])NN: barrier 50.7 ± 0.6 kcal/mol; reaction energy 38.7 ± 0.6 kcal/mol
→ CN(C)C(CN)NN: barrier 51.4 ± 0.6 kcal/mol; reaction energy -19.5 ± 0.6 kcal/mol

* * *

Reactions of C=C(OC(Br)CO)C(N)=O
→ Br.C=C(O/C=C/O)C(N)=O: barrier 41.6 ± 0.7 kcal/mol; reaction energy 21.7 ± 0.7 kcal/mol
→ C=C(OC(Br)CO)C(=N)O: barrier 49.0 ± 0.7 kcal/mol; reaction energy 10.1 ± 0.7 kcal/mol
→ CC(=O)C(N)=O.O/C=C/Br: barrier 52.2 ± 0.7 kcal/mol; reaction energy 5.6 ± 0.7 kcal/mol
→ CC(=O)C(N)=O.O/C=C\Br: barrier 52.3 ± 0.7 kcal/mol; reaction energy 1.1 ± 0.7 kcal/mol
→ C[C@@]1(C(N)=O)OC[C@H](Br)O1: barrier 56.7 ± 0.7 kcal/mol; reaction energy -14.5 ± 0.7 kcal/mol
→ C=C(Br)OC(=C)C(N)=O.O: barrier 78.1 ± 0.7 kcal/mol; reaction energy 16.4 ± 0.7 kcal/mol
→ C#CC(N)=O.OCC(O)Br: barrier 81.9 ± 0.7 kcal/mol; reaction energy 32.5 ± 0.7 kcal/mol
→ C=C(OCBr)C(N)=O.C=O: barrier 98.2 ± 0.7 kcal/mol; reaction energy 23.6 ± 0.7 kcal/mol